[4+2] cycloaddition: 25 computed examples (electronic energies, gas phase; relative to separate molecules; machine-learned potential)

barrier, reaction energy in kcal/mol
O=CC1=CCC1.c1ccoc1>>O=C[C@@]12CC[C@@H]1[C@H]1C=C[C@@H]2O1  17.8 ± 0.4  -17.8 ± 0.5
C=CC1=CCC1.Nc1ccccc1>>NC1=C[C@@H]2C=C[C@H]1C[C@@H]2C1=CCC1  35.7 ± 0.9  +4.5 ± 0.9
FC1=CCC1.Oc1ccccc1>>OC1=C[C@@H]2C=C[C@H]1[C@]1(F)CC[C@H]21  35.8 ± 0.8  -6.5 ± 0.9
CC#CC1=CCC1.c1ccncc1>>CC#C[C@@]12CC[C@@H]1[C@@H]1C=C[C@H]2C=N1  28.1 ± 0.9  -7.2 ± 0.9
BrC1=CCC1.c1c[nH]cn1>>Br[C@@]12CC[C@@H]1[C@@H]1C=N[C@H]2N1  25.7 ± 0.7  -7.8 ± 0.7
C=CC(=C)C.SC1=CCC1>>CC1=CC[C@@H]2CC[C@]2(S)C1  23.3 ± 0.7  -45.6 ± 0.7
C#CC1=CCC1.c1ccncc1>>C1=C[C@@H]2N=CC=C[C@@H]2[C@@H]2CCC=12  41.9 ± 0.8  +13.1 ± 0.8
C=C/C=C/OC.O=CC1=CCC1>>CO[C@@H]1C=CC[C@@H](C2=CCC2)O1  21.9 ± 0.5  -26.2 ± 0.5
O=C(O)C1=CCC1.c1c[nH]cn1>>OC1=C2CC[C@@H]2[C@H]2N=CN[C@H]2O1  36.1 ± 0.8  +9.0 ± 0.8
C#N.C1=C(c2cccs2)CC1>>C1=C[C@@H]2N=C[C@H]3CCC3=C2S1  48.4 ± 0.8  +40.1 ± 0.8
C#CC1=CCC1.C=CC=C>>C1=CCC(C2=CCC2)=CC1  23.2 ± 0.4  -61.4 ± 0.4
C=CCC1=CCC1.c1ccncc1>>C=CC[C@@]12CC[C@@H]1[C@H]1C=C[C@@H]2C=N1  29.6 ± 0.9  -9.9 ± 0.9
C#N.Fc1ccc(C2=CCC2)cc1>>FC1=C[C@@H]2C=N[C@@H]3CCC3=C2C=C1  38.3 ± 0.9  +3.7 ± 0.9
N#C/N=N\S.NC(=O)c1nc(=S)oo1>>NC(=O)C1=NC2(N=C=NN(S)S2)OO1  41.9 ± 1.0  +28.1 ± 1.0
C=CC(=C)OC.CC#CC1=CCC1>>C=C[C@@]1(OC)CC(C)=C=C2CC[C@@H]21  28.0 ± 0.5  -10.4 ± 0.5
CC#CC1=CCC1.c1ccoc1>>CC1=C(C2=CCC2)[C@@H]2C=C[C@H]1O2  28.6 ± 0.5  -14.2 ± 0.5
C=P.CC(=O)C1=CCC1>>CC1=C2CCC2PCO1  16.4 ± 0.6  -26.7 ± 0.6
[SiH3]C1=CCC1.c1ccncc1>>[SiH3][C@@]12CC[C@@H]1[C@@H]1C=C[C@H]2N=C1  27.1 ± 0.8  -7.7 ± 0.8
FC(F)C1=CCC1.c1ccncc1>>FC(F)[C@@]12CC[C@@H]1[C@@H]1C=C[C@H]2C=N1  26.0 ± 0.9  -13.0 ± 0.9
C=C/C=C/OC.FC(F)(F)C1=CCC1>>CO[C@@H]1C=CC[C@@]2(C(F)(F)F)CC[C@@H]12  20.7 ± 1.0  -44.6 ± 1.0
C=CO.O=CC1=CCC1>>O[C@@H]1C[C@H]2CCC2=CO1  20.8 ± 0.4  -30.4 ± 0.4
C1=CCC1.C=CC=C>>C1=CC[C@H]2CC[C@H]2C1  20.9 ± 0.3  -46.4 ± 0.3
C=CC(=C)C.ClCC1=CCC1>>CC1=CC[C@@H]2CC[C@]2(CCl)C1  21.9 ± 0.8  -48.1 ± 0.8
C#N.C1=C(c2ccco2)CC1>>C1=C[C@@H]2N=C[C@@H]3CCC3=C2O1  28.5 ± 0.8  -5.0 ± 0.8
C=CC(=O)N=C.N#CN=C1C=C1>>C=NC1=CCC(N=C2C=C2)=NO1  41.0 ± 2.2  +16.5 ± 0.8